Ring opening, calculated (electronic energies, gas phase; machine-learned potential)

barrier in kcal/mol
CC1NC=C(C(=O)F)S1>>C/C=[NH+]/C=C(\[S-])C(=O)F  39.7 ± 0.7
O=C1NC2(O)CC=C12>>C=CC1=C(O)NC1=O  27.2 ± 0.6
Cl[C@@]12CS[C@@H](N=N1)S2>>[S-]CC1(Cl)N=NC=[S+]1  43.4 ± 2.1
CC1=C(C(C)C)OC1>>C=C(C)C(=O)C(C)C  28.9 ± 0.3
O=C1NCC=C=C1Cl>>C#C/C(Cl)=C(/[O-])[NH+]=C  40.0 ± 0.6
CC1C(S)=C1Cl>>C/C=C(\Cl)[C]S  26.6 ± 0.4
[BH2-]1C2NNC[NH+]12>>[BH2-]1C=[NH+]NCN1  5.4 ± 0.4
CCC1CC=C1NC>>C=C/C(=C/CC)NC  35.6 ± 0.6
O=C=C1C=C2SN12>>O=C=C=CC1=NS1  15.6 ± 2.1
N#C[C@]1(N=O)[C@@H]2N[C@@H]21>>N#C/C(=N/[O-])C1C=[NH+]1  30.3 ± 2.1
O=NC1=C(Cl)OSCC1>>O=[N+]=C(CC[S-])C(=O)Cl  26.4 ± 2.2
N#CSC1=C(CON)NC1>>C=C(SC#N)C(=N)CON  30.0 ± 0.7
N=C[C@@H]1N[C@H]1CO>>N=C[CH-]/[NH+]=C/CO  40.3 ± 0.5
C=C1C=C(C[C@@H](C)S)[C@H]1CCl>>C=C=C/C(=C\CCl)CC(C)S  46.1 ± 0.8